Isomers, calculated energies in eV (gas phase, electronic energies; best shapes found; machine-learned potential, ±0.03 eV)

isomer,energy
COC(OC)C(C)(O)C=N,0.00
COC(OC)C(C)/C=N/O,1.17
COC(OC)/C(C)=C/NO,1.69

---

isomer,energy
O[C@]1(F)CO[C@@H](Cl)C1,0.00
O[C@]1(F)COC[C@H]1Cl,0.23
O[C@H]1COC[C@]1(F)Cl,0.56